Easiest reactions found, calculated (gas phase, electronic energies; reactants and products apart; closed-shell steps only; machine-learned potential)

N=C=C1NS1.O[C@H]1C[C@@H]1S

| product | barrier (kcal/mol) | reaction energy (kcal/mol) | kind |
|---|---|---|---|
| N=C(S[C@H]1C[C@@H]1O)[C@@H]1NS1 | 31.3 ± 0.7 | -53.2 ± 0.7 | addition |
| N/C(O[C@H]1C[C@@H]1S)=C1/NS1 | 33.9 ± 0.7 | -31.4 ± 0.7 | addition |


CC(C)(S)C1COC1

| product | barrier (kcal/mol) | reaction energy (kcal/mol) | kind |
|---|---|---|---|
| CC1(C)SCC1CO | 55.4 ± 2.1 | -14.7 ± 0.6 |  |
| C=CC(C)(C)S.C=O | 68.1 ± 0.6 | +9.1 ± 0.6 | retro-[2+2] cycloaddition |
| C1COC1.CC(C)=S | 78.5 ± 0.6 | +20.8 ± 0.6 |  |
| C=C(CO)C(C)(C)S | 87.1 ± 0.6 | -9.9 ± 0.6 |  |
| CC(CS)C1COC1 | 88.2 ± 0.6 | +3.4 ± 0.6 |  |


O=C=C1[C@H]2C[C@@]12CBr

| product | barrier (kcal/mol) | reaction energy (kcal/mol) | kind |
|---|---|---|---|
| C=C(C=C=C=O)CBr | 31.6 ± 0.6 | -28.2 ± 0.6 |  |
| C=CC(=C=C=O)CBr | 31.7 ± 0.6 | -27.5 ± 0.6 |  |
| O=CC1=CC/C1=C/Br | 52.0 ± 0.6 | -29.4 ± 0.6 |  |
| OC#CC1C/C1=C\Br | 56.8 ± 0.6 | +11.5 ± 0.6 |  |
| Br/C=C1\C=CC1.[C-]#[O+] | 70.3 ± 0.6 | -28.2 ± 0.6 | loss of carbon monoxide |
| O=C=CC1C/C1=C\Br | 74.3 ± 2.1 | -18.9 ± 0.6 |  |


CC1=C(Cl)NC1C=O

| product | barrier (kcal/mol) | reaction energy (kcal/mol) | kind |
|---|---|---|---|
| C/C(=C/C=O)C(=N)Cl | 26.3 ± 0.6 | -20.2 ± 0.6 | ring opening |
| C/C(=C\C=O)C(=N)Cl | 30.1 ± 0.6 | -22.3 ± 0.6 | ring opening |
| C[C@]12C(Cl)=N[C@H]1[C@H]2O | 40.7 ± 0.6 | +19.4 ± 0.6 |  |
| C=C=C(Cl)N/C=C/O | 57.6 ± 0.6 | +21.0 ± 0.6 |  |
| C[C@]12OC[C@H]1N=C2Cl | 71.4 ± 2.1 | +11.7 ± 0.6 |  |
| C[C@]1(C=O)C=N[C@H]1Cl | 72.5 ± 0.6 | -2.7 ± 0.6 |  |


C=C/C(CC(=O)OC)=[O+]/COC

| product | barrier (kcal/mol) | reaction energy (kcal/mol) | kind |
|---|---|---|---|
| C=CC(CC(=O)OC)OC[O+]=C | 30.5 ± 0.5 | +12.2 ± 0.5 | [1,5] hydrogen shift |


OC[Si@H]1CNO[C@@H]1Cl

| product | barrier (kcal/mol) | reaction energy (kcal/mol) | kind |
|---|---|---|---|
| C=N.O=C[SiH](Cl)CO | 19.1 ± 0.6 | -37.8 ± 0.6 |  |
| OC[C@@H]1ONC[Si@H]1Cl | 30.0 ± 0.6 | -33.8 ± 0.6 |  |
| Cl.OC[Si]1=CONC1 | 51.5 ± 0.6 | +44.6 ± 0.6 | loss of hydrogen chloride |
| O[Si@H]1CCNO[C@@H]1Cl | 62.2 ± 0.6 | -44.4 ± 0.6 |  |


C#CC/C=C/[N+](C)(C)[B-](F)(F)F

| product | barrier (kcal/mol) | reaction energy (kcal/mol) | kind |
|---|---|---|---|
| C[N+](C)(C1C=CC=C1)[B-](F)(F)F | 69.4 ± 0.8 | -33.0 ± 0.8 |  |
| C[N+](C)(/C=C/C1C=C1)[B-](F)(F)F | 73.5 ± 0.8 | +17.9 ± 0.8 |  |
| C#CCC1C[N+](C)([B-](F)(F)F)C1 | 83.4 ± 2.2 | -5.1 ± 0.8 |  |
| C#CCC#C.C[NH+](C)[B-](F)(F)F | 103.9 ± 0.9 | +32.3 ± 0.8 |  |


Nc1ccc([C@H]2C(=O)NC(=O)[C@@H]2S)cc1

| product | barrier (kcal/mol) | reaction energy (kcal/mol) | kind |
|---|---|---|---|
| Nc1ccc(CC(S)C(=O)N=C=O)cc1 | 107.0 ± 1.1 | +17.4 ± 1.1 |  |
| Nc1ccc(C(CS)C(=O)N=C=O)cc1 | 108.5 ± 1.1 | +17.4 ± 1.1 |  |


C[C@]1(N)O[C@H](Cl)[C@@]1(F)Br

| product | barrier (kcal/mol) | reaction energy (kcal/mol) | kind |
|---|---|---|---|
| C[C@](N)(Cl)[C@](F)(Br)C=O | 25.0 ± 0.6 | -8.8 ± 0.6 |  |


C[C@]1(CO)P[C@@H]1Br

| product | barrier (kcal/mol) | reaction energy (kcal/mol) | kind |
|---|---|---|---|
| CC(Br)(C=P)CO | 37.9 ± 2.1 | -1.7 ± 0.5 |  |
| C/C(CO)=C(/P)Br | 56.1 ± 2.1 | +1.7 ± 0.5 |  |
| C=C(C)C(Br)PO | 56.5 ± 2.1 | -20.3 ± 0.5 |  |
| C=C(CO)C(P)Br | 56.8 ± 0.5 | +4.1 ± 0.5 |  |
| C=O.C[C@@H]1P[C@@H]1Br | 91.5 ± 0.5 | +21.1 ± 0.5 | loss of formaldehyde |


C/N=C(\F)C(C)CO

| product | barrier (kcal/mol) | reaction energy (kcal/mol) | kind |
|---|---|---|---|
| C/C=C(/F)NC.C=O | 40.8 ± 0.6 | +34.2 ± 0.6 | loss of formaldehyde |
| CN[C@]1(F)OC[C@@H]1C | 55.9 ± 0.6 | +10.6 ± 0.6 |  |
| CN/C(F)=C(/C)CO | 64.5 ± 0.6 | +13.6 ± 0.6 |  |
| C=O.CC/C(F)=N/C | 95.8 ± 0.6 | +22.3 ± 0.6 | loss of formaldehyde |


C/C=C/CN(C)OCC(C)Br

| product | barrier (kcal/mol) | reaction energy (kcal/mol) | kind |
|---|---|---|---|
| C/C=C/C=N/C.CC(Br)CO | 58.2 ± 0.8 | -25.5 ± 0.8 |  |
| C=NC/C=C/C.CC(Br)CO | 58.5 ± 0.8 | -17.3 ± 0.8 |  |